Calculated reactions, lowest barriers found (electronic energies, gas phase; reactants and products apart; closed-shell steps only; from a machine-learned potential)

F[B-](F)(F)[NH2+]C1CN1

| product | barrier (kcal/mol) | reaction energy (kcal/mol) | kind |
|---|---|---|---|
| F.FB(F)NC1CN1 | 42.7 ± 0.6 | 29.5 ± 0.6 | loss of hydrogen fluoride |
| C1=NC1.[NH3+][B-](F)(F)F | 68.5 ± 0.6 | 26.6 ± 0.6 |  |
| NC/C=[NH+]\[B-](F)(F)F | 74.8 ± 0.6 | -13.5 ± 0.6 |  |
| C=CN[NH2+][B-](F)(F)F | 88.3 ± 2.1 | 10.1 ± 0.6 |  |
| F.NC1(B(F)F)CN1 | 95.0 ± 0.6 | 54.5 ± 0.6 | loss of hydrogen fluoride |

C/N=C/C1CC1

| product | barrier (kcal/mol) | reaction energy (kcal/mol) | kind |
|---|---|---|---|
| C=CC/C=N/C | 62.7 ± 2.1 | -3.8 ± 0.4 |  |

CN/C(Cl)=C(/C)C[SiH3]

| product | barrier (kcal/mol) | reaction energy (kcal/mol) | kind |
|---|---|---|---|
| CN=C=C(C)C[SiH3].Cl | 35.4 ± 0.6 | 22.8 ± 0.6 | loss of hydrogen chloride |
| CC1=C(Cl)N(C)[SiH2]C1.[H][H] | 47.7 ± 0.6 | -0.4 ± 0.6 | loss of hydrogen |
| C=C(C)/C(Cl)=N/C.[SiH4] | 54.2 ± 0.6 | 19.5 ± 0.6 |  |
| C=[NH+][C-](Cl)C(C)C[SiH3] | 80.0 ± 0.6 | 30.8 ± 0.6 | [1,4] hydrogen shift |

COOCCCCO

| product | barrier (kcal/mol) | reaction energy (kcal/mol) | kind |
|---|---|---|---|
| CO.O=CCCCO | 40.9 ± 2.0 | -50.2 ± 0.3 | loss of methanol |
| C=O.OCCCCO | 42.7 ± 2.0 | -45.3 ± 0.3 | loss of formaldehyde |
| C=CCCOOC.O | 71.9 ± 0.3 | 12.1 ± 0.3 | loss of water |
| C=O.CCCOOC | 93.6 ± 0.3 | 18.4 ± 0.3 | loss of formaldehyde |

OC1CCNCS1

| product | barrier (kcal/mol) | reaction energy (kcal/mol) | kind |
|---|---|---|---|
| C=NCCC(O)S | 45.0 ± 0.5 | 18.0 ± 0.5 |  |
| O=CCCNCS | 50.3 ± 0.5 | 13.0 ± 0.5 |  |
| O/C=C/CNCS | 70.9 ± 0.5 | 21.7 ± 0.5 |  |
| C1=CSCNC1.O | 74.4 ± 0.5 | 13.7 ± 0.5 | loss of water |
| OCC1CNCS1 | 92.9 ± 0.5 | 3.2 ± 0.5 |  |
| CCNCSC=O | 93.5 ± 2.1 | 7.8 ± 0.5 |  |
| C=NCSC(C)O | 107.0 ± 0.5 | 15.4 ± 0.5 |  |

C/N=C\c1ccc(C#N)cc1

| product | barrier (kcal/mol) | reaction energy (kcal/mol) | kind |
|---|---|---|---|
| C=N/C=C1/C=CC(C#N)=CC1 | 49.5 ± 0.8 | 24.2 ± 0.8 | [1,5] hydrogen shift |

Cl[C@H]1C2=NCCC[C@@H]21

| product | barrier (kcal/mol) | reaction energy (kcal/mol) | kind |
|---|---|---|---|
| [C-]#[N+]CCC/C=C/Cl | 27.9 ± 0.6 | -16.3 ± 0.6 |  |
| Cl/C=C1\CCCC=N1 | 37.6 ± 2.1 | -38.7 ± 0.6 |  |
| C=C.C=NC1=CC1Cl | 62.3 ± 0.6 | 42.8 ± 0.6 | retro-[4+2] cycloaddition |
| C1=C2CCCN=C12.Cl | 74.7 ± 0.6 | 31.0 ± 0.6 | loss of hydrogen chloride |

C#N.C/N=C/OC(F)(F)F

| product | barrier (kcal/mol) | reaction energy (kcal/mol) | kind |
|---|---|---|---|
| C=NC(C=N)OC(F)(F)F | 40.5 ± 0.7 | -3.2 ± 0.7 | addition |
| C=N/C(=N\C)OC(F)(F)F | 100.5 ± 0.8 | -6.0 ± 0.7 | addition |

CC[C@H](C)[C@@](S)(Br)CC

| product | barrier (kcal/mol) | reaction energy (kcal/mol) | kind |
|---|---|---|---|
| CC[C-]([SH+]Br)C(C)CC | 32.1 ± 0.6 | 23.1 ± 0.7 | [1,2] shift of a group |
| CC.CCC(C)C(=S)Br | 79.6 ± 0.6 | 16.4 ± 0.6 | loss of ethane |
| CCC(=S)Br.CCCC | 88.1 ± 0.6 | 17.6 ± 0.6 |  |

C=NC[SiH3].CS

| product | barrier (kcal/mol) | reaction energy (kcal/mol) | kind |
|---|---|---|---|
| CSCNC[SiH3] | 27.6 ± 0.4 | -18.9 ± 0.4 | addition |
| C=NC[SiH2]SC.[H][H] | 45.8 ± 0.5 | -10.4 ± 0.4 |  |

Cc1ccc(C2C=COC=C2)cc1

| product | barrier (kcal/mol) | reaction energy (kcal/mol) | kind |
|---|---|---|---|
| C=C/C(=C\C=O)c1ccc(C)cc1 | 101.0 ± 0.5 | 3.2 ± 0.6 |  |

C=C/C=N/C.N

| product | barrier (kcal/mol) | reaction energy (kcal/mol) | kind |
|---|---|---|---|
| CN/C=C\CN | 26.2 ± 0.4 | -8.7 ± 0.4 | addition |
| C/N=C/C(C)N | 53.2 ± 0.4 | -14.1 ± 0.4 | addition |
| CN[C@H]1C[C@H]1N | 54.8 ± 0.5 | 1.9 ± 0.4 |  |